Isomers, calculated energies in kcal/mol (gas phase, electronic energies; best shapes found; ±0.5 kcal/mol)

C=C(CN)/N=C\C < C=C1C(N)N1CC < C=[C-]/[N+](=C\N)CC
0.0, 21.6, 40.1

---

C=NSC(Cl)C1=NOCC1 < ClC1SNCN2OCC=C12 < C=NS/C(Cl)=C1/CCON1 < C=NSC(Cl)/C(=C/C)N=O < C=C[C@@H](N=O)[C@@H](Cl)SN=C
0.0, 0.2, 12.6, 22.9, 29.4

---

NC1C/C1=C/C=O < NC1C/C1=C\C=O < NC/C=C1/CC1=O < N=CCC1=C(O)C1 < N[C@@H]1C[C@@]12CC2=O
0.0, 0.1, 13.6, 16.1, 16.4

---

C[C@@H]1C=NN[C@H]1N < C[C@@H]1CN=N[C@H]1N < CC(C=N)/C=N\N < CC(C=N)/C=N/N < CC(C=N)CN=N
0.0, 2.6, 13.1, 14.7, 20.3